Computed reactions, easiest found (gas phase, electronic energies; relative to separate molecules; products in contact; machine-learned potential, ±0.8 kcal/mol)

From CC1CC(=N)S1.O=C1NC(O)O1
1. CC1CC(=[NH2+])S1.O=CNC(=O)[O-]; barrier 5.0 kcal/mol   reaction energy -17.2 kcal/mol
2. C[C@H]1C=C(N[C@]2(O)N[C@@H](O)O2)S1; barrier 52.0 kcal/mol   reaction energy +14.0 kcal/mol